Computed reactions and barriers (gas phase, no zero-point energy; products apart; from a machine-learned potential, ±0.4 kcal/mol)

C1C[SiH2:3][CH2:4][CH:2]1[OH:1]>>C(C[SiH2:3][OH:1])[CH:2]=[CH2:4]
broken O1–C2, Si3–C4; formed O1–Si3
ΔE = -16.2 kcal/mol; activation energy 46.3 kcal/mol

C1C[CH:2]([OH:1])[CH2:3][SiH2]1>>C1C[CH:2]=[CH:3][SiH2]1.[OH2:1]
broken O1–C2, C3–H4; formed O1–H4
ΔE = 12.2 kcal/mol; activation energy 67.3 kcal/mol

C1[SiH2]C[CH2:3][CH:2]1[OH:1]>>C1[SiH2]C[CH:3]=[CH:2]1.[OH2:1]
broken O1–C2, C3–H4; formed O1–H4
ΔE = 11.7 kcal/mol; activation energy 73.2 kcal/mol

C1C[CH:2]([OH:1])[CH2:3][SiH2]1>>C(C[CH:2]=[O:1])[SiH2][CH3:3]
broken O1–H4, C2–C3; formed C3–H4
ΔE = 4.1 kcal/mol; activation energy 82.4 kcal/mol

C1[SiH2]C[CH2:3][CH:2]1[OH:1]>>C([SiH2]C[CH3:3])[CH:2]=[O:1]
broken O1–H4, C2–C3; formed C3–H4
ΔE = 3.9 kcal/mol; activation energy 85.9 kcal/mol